Easiest reactions found, calculated (electronic energies, gas phase; reactants and products apart; closed-shell steps only; machine-learned potential)

# C/C=C/C(F)F.Oc1ccccc1

| product | barrier (kcal/mol) | reaction energy (kcal/mol) | kind |
|---|---|---|---|
| C[C@H](CC(F)F)[C@H]1C=CC=CC1=O | 34.3 ± 0.9 | -6.4 ± 0.9 | addition |
| C[C@H](CC(F)F)[C@@H]1C=CC=CC1=O | 34.6 ± 0.9 | -5.0 ± 0.9 | addition |
| C[C@H]1[C@@H]2C=C[C@@](O)(C=C2)[C@@H]1C(F)F | 35.7 ± 0.9 | 2.5 ± 0.9 | [4+2] cycloaddition |

* * *

# C/C=C/S(C)(=O)=O.N

| product | barrier (kcal/mol) | reaction energy (kcal/mol) | kind |
|---|---|---|---|
| CC(N)C=S(C)(=O)O | 30.1 ± 0.6 | 28.2 ± 0.6 | addition |
| C/C=C/N.CS(=O)O | 51.1 ± 0.6 | 10.5 ± 0.6 |  |

* * *

# C=CN(C)C=C=N

| product | barrier (kcal/mol) | reaction energy (kcal/mol) | kind |
|---|---|---|---|
| C[C@H]1[C@@H](C#N)N1C | 36.7 ± 0.5 | -21.8 ± 0.5 |  |
| C#CNC/C=N\C | 52.9 ± 0.5 | 14.0 ± 0.5 | [3,3] sigmatropic shift |
| CN1CCC1C#N | 66.3 ± 0.5 | -22.6 ± 0.5 |  |
| C#C.C/N=C\C=N | 73.7 ± 0.6 | 26.8 ± 0.5 | loss of acetylene |

* * *

# C#[N+][O-].C/C=C/c1ccc(C)cc1

| product | barrier (kcal/mol) | reaction energy (kcal/mol) | kind |
|---|---|---|---|
| Cc1ccc([C@H]2ON=C[C@@H]2C)cc1 | 12.9 ± 0.9 | -43.4 ± 0.9 | [3+2] cycloaddition |

* * *

# CCN/C=C(/O)SC

| product | barrier (kcal/mol) | reaction energy (kcal/mol) | kind |
|---|---|---|---|
| CCNC=C=O.CS | 52.2 ± 0.6 | 24.8 ± 0.6 | loss of methanethiol |
| C.CC/N=C/C(O)=S | 53.2 ± 2.1 | -2.7 ± 0.6 | loss of methane |
| CCNCC(=O)SC | 53.9 ± 0.6 | -16.3 ± 0.6 | [1,3] hydrogen shift |
| C=C.CSC(O)C=N | 57.9 ± 0.6 | 22.9 ± 0.6 | loss of ethylene |
| CC/N=C/C(O)SC | 64.5 ± 0.6 | -4.6 ± 0.6 | [1,3] hydrogen shift |
| CCNC#CSC.O | 75.9 ± 0.6 | 29.1 ± 0.6 | loss of water |

* * *

# C/C(Cl)=C/O

| product | barrier (kcal/mol) | reaction energy (kcal/mol) | kind |
|---|---|---|---|
| CC(Cl)[C]O | 65.5 ± 0.4 | 43.1 ± 0.3 | [1,2] hydrogen shift |
| C=C=CO.Cl | 66.8 ± 0.4 | 37.6 ± 0.3 | loss of hydrogen chloride |
| CC=C=O.Cl | 71.8 ± 0.3 | 13.5 ± 0.3 | loss of hydrogen chloride |
| CC(Cl)C=O | 73.1 ± 0.4 | -3.8 ± 0.3 | [1,3] hydrogen shift |